[R]COC(C)=O with hydroxyborane: calculated barriers against R (electronic energies, gas phase; reactants and products apart; lowest routes found; ±0.6 kcal/mol)

R = silyl: BO.CC(=O)OC[SiH3] → BOC(C)=O.OC[SiH3]

| R | barrier (kcal/mol) | reaction energy (kcal/mol) |
|---|---|---|
| aminomethyl | 42.6 | 9.3 |
| methoxy | 43.6 | 7.5 |
| silyl | 44.0 | 12.6 |
| H | 44.3 | 11.8 |
| hydroxy | 45.5 | 10.4 |